Isomers by computed energy, kcal/mol (electronic energies, gas phase; best shapes found)

SC1=NSCCC1  0.0
SC12CCCN1S2  16.5 ± 2.1
SSN=C1CCC1  20.3 ± 2.1
CCCC(=S)N=S  34.6 ± 2.1
S=NC1(S)CCC1  44.2 ± 2.1
SN1SC12CCC2  47.0 ± 2.1
S=[NH+]C1([S-])CCC1  51.0 ± 2.1

CC1=NCCC1(C)C#N  0.0
C=C1NCCC1(C)C#N  8.2 ± 0.6
C=CC(C)(C#N)C(C)=N  17.5 ± 0.6
C=NC(=C)C(C)(C)C#N  23.9 ± 0.6
C=CNC(=C)C(C)=C=N  45.1 ± 0.6
C=C1N[C@@H]2C[C@@]1(C)[C]N2  50.9 ± 0.6
C=C=NCCC(C)=C=N  56.3 ± 0.6
C#CNCCC(C)=C=N  71.4 ± 0.6